Loss of hydrogen cyanide, calculated reaction energy (gas phase, no zero-point energy; products apart; closed-shell steps only; ±0.6 kcal/mol)

(reaction energy; kcal/mol)
C=NC(P)(CC)C(=C)S | C#N.CC/C(P)=C(/C)S | -6
CPOC(F)(C=N)C=O | C#N.CPO/C(F)=C\O | +17
CPOC(F)(C=N)C=O | C#N.CPO/C(F)=C/O | +17
C#CC=C=C(O)N=C | C#CCC#CO.C#N | +16
C=NC(=S)C#CCC=O | C#N.O=CCC=C=C=S | +7
N=CC(Br)C(=N)OCO | C#N.N/C(=C\Br)OCO | +22
CC(C)(C)CN(C=O)CCC#N | C#N.C=CN(C=O)CC(C)(C)C | +27